Lowest calculated barriers found (gas phase, electronic energies; reactants and products apart; closed-shell steps only; machine-learned potential, ±0.7 kcal/mol)

# CO[C@]1(OCN)C[C@@H]1CC#N
→ C=N.CO[C@]1(O)C[C@@H]1CC#N: Ea = 53.2 kcal/mol; ΔE = 18.7 kcal/mol

# C[C@H]1B(N)C[C@H]1C
→ C=CC(C)CBN: Ea = 48.7 kcal/mol; ΔE = 2.8 kcal/mol
→ C=CC(C)B(C)N: Ea = 56.6 kcal/mol; ΔE = -6.7 kcal/mol
→ C=C(C)C(C)BN: Ea = 65.5 kcal/mol; ΔE = -0.5 kcal/mol
→ CCC(C)CB=N: Ea = 68.6 kcal/mol; ΔE = 1.7 kcal/mol
→ CC(C)C(C)B=N: Ea = 68.9 kcal/mol; ΔE = 3.1 kcal/mol

# CC#CC1=C(N)OSCC1
→ CC=C=C1CCSOC1=N: Ea = 46.1 kcal/mol; ΔE = 2.7 kcal/mol  ([1,5] hydrogen shift)
→ C=C/C(C#CC)=C(/N)OS: Ea = 75.0 kcal/mol; ΔE = 20.9 kcal/mol

# CN1NC1O.NSC(N)=C=O
→ CN1NC1O/C(O)=C(\N)SN: Ea = 33.5 kcal/mol; ΔE = -14.6 kcal/mol  (addition)

# CCNOO.ClC1=CCCC1
→ CCN(OO)[C@H]1CCC[C@@H]1Cl: Ea = 54.0 kcal/mol; ΔE = -21.6 kcal/mol  (addition)

# FC1NOC1=S.O[C@H]1[C@H]2CO[C@@H]12
→ ON[C@@H](F)C(=S)O[C@H]1[C@H]2CO[C@H]21: Ea = 38.0 kcal/mol; ΔE = -23.9 kcal/mol